[R]C1=CC(=O)NC1=O with hydrazine (addition): calculated barriers against R (gas phase, no zero-point energy; relative to separate molecules; lowest routes found; machine-learned potential, ±0.9 kcal/mol)

R = acetyl: CC(=O)C1=CC(=O)NC1=O.NN → CC(=O)C1=CC(=O)NC1(O)NN

barrier, reaction energy (kcal/mol)
- amino  35.2  -3.7
- fluoro  29.9  -7.1
- 4-fluorophenyl  31.7  -4.3
- acetyl  31.3  -6.8
- acetoxy  35.9  -6.5